Isomers by computed energy, eV (gas phase, no zero-point energy; best shapes found; ±0.02 eV)

isomer,energy
CSC1C=C(C)C=C1C,0.00
C=C(C)C(C#CC)SC,1.44
C=C=C1C(SC)C1(C)C,2.11

---

isomer,energy
C=C1CSC(C)C1=C,0.00
C=C=C1CCSC1C,0.55
C#CC(=C)C(C)SC,1.32
C#C[C@@]1(C)C[C@@H]1SC,1.64
C#C[C@@]1(C)C[C@H]1SC,1.71

---

isomer,energy
CC/C=C(\Cl)C=S,0.00
CC/C=C\C(=S)Cl,0.01
CC[C@@H]1C(=S)[C@@H]1Cl,0.93
CCC1=C(S)C1Cl,1.11

---

isomer,energy
O=C=NC/C=C/C=O,0.00
O=C=NC[C@H]1[C@H]2O[C@@H]12,2.46
O=C=NCC1[C]OC1,2.74